Calculated reactions and barriers (gas phase, electronic energies; products apart; ±0.3 kcal/mol)

C#C/[CH:1]=C/[O:2][CH2:3]C=[CH2:4] → C#C[CH:1](C=[O:2])[CH2:4]C=[CH2:3] ([3,3] sigmatropic shift): broken O2–C3; formed C1–C4; barrier 30.3 kcal/mol; ΔE -12.8 kcal/mol

C#C/C=[CH:1]/[O:2][CH2:3]C=[CH2:4] → C#CC=[C:1]=[O:2].C(=[CH2:3])[CH3:4] (loss of propene): broken C1–H5, O2–C3; formed C4–H5; barrier 48.3 kcal/mol; ΔE 6.8 kcal/mol

C#C/[CH:1]=C/[O:2][CH2:3][CH:4]=C → C#C[CH2:1]C=[O:2].C=[C:4]=[CH2:3] (fragmentation): broken O2–C3, C4–H5; formed C1–H5; barrier 59.4 kcal/mol; ΔE 21.6 kcal/mol

C#C/[CH:1]=[CH:2]/[O:3]CC=C → C#C[C:1]#[CH:2].C=CC[OH:3] (fragmentation): broken C1–H4, C2–O3; formed O3–H4; barrier 77.3 kcal/mol; ΔE 31.9 kcal/mol

C=C[CH2:2]O/[CH:1]=C/C#[CH:3] → C=C[C@H:2]1O[C@@H:1]1C=C=[CH2:3] (rearrangement): broken C2–H4; formed C1–C2, C3–H4; barrier 84.2 kcal/mol; ΔE 2.5 kcal/mol

C#C/[CH:1]=[CH:2]/OCC=[CH2:3] → C#C[CH2:1][CH:2]1OCC=[CH:3]1 (rearrangement): broken C3–H4; formed C1–H4, C2–C3; barrier 89.4 kcal/mol; ΔE -15.6 kcal/mol

* * *

CC#C[C:1]1(C)[CH2:2]C=C[O:3][O:4]1 → C(C=[O:3])=[CH2:2].CC#C[C:1](C)=[O:4] (retro-[4+2] cycloaddition): broken C1–C2, O3–O4; barrier 12.2 kcal/mol; ΔE -42.5 kcal/mol